Easiest reactions found, calculated (gas phase, electronic energies; products apart, ions in contact; machine-learned potential)

From CC[C@](F)(CSC)C[C@H](C)Br
  CCC1(F)CC(C)[S+](C)C1.[Br-]   ΔE 14 ± 1 kcal/mol, barrier 34 ± 1 kcal/mol  (loss of bromide)
  CC/C(=C\C(C)Br)CSC.F   ΔE 13 ± 1 kcal/mol, barrier 58 ± 1 kcal/mol  (loss of hydrogen fluoride)
  C/C=C(\CSC)CC(C)Br.F   ΔE 15 ± 1 kcal/mol, barrier 65 ± 1 kcal/mol  (loss of hydrogen fluoride)
  CSCC1(CC(C)Br)CC1.F   ΔE 23 ± 1 kcal/mol, barrier 82 ± 1 kcal/mol  (loss of hydrogen fluoride)

---

From COP1C(C)(C)C1(CF)OC
  C=C(OC)C(C)(C)P(F)OC   ΔE -38 ± 1 kcal/mol, barrier 39 ± 1 kcal/mol
  [CH2-]/[O+]=C(\CF)C(C)(C)POC   ΔE 49 ± 1 kcal/mol, barrier 70 ± 1 kcal/mol

---

From COC1(O)CCCCC1
  CO.O=C1CCCCC1   ΔE 13 ± 1 kcal/mol, barrier 45 ± 1 kcal/mol  (loss of methanol)
  CO[C@]12CCC[C@H]1C2.O   ΔE 33 ± 1 kcal/mol, barrier 84 ± 1 kcal/mol  (loss of water)
  C=O.OC1CCCCC1   ΔE 20 ± 1 kcal/mol, barrier 93 ± 2 kcal/mol  (loss of formaldehyde)
  C.C=CCCCC(=O)O   ΔE 6 ± 1 kcal/mol, barrier 94 ± 1 kcal/mol  (loss of methane)
  CO[C@H]1CCCC[C@H]1O   ΔE 8 ± 1 kcal/mol, barrier 104 ± 1 kcal/mol

---

From N=C1OC=C1N=O
  N=C=C(C=O)N=O   ΔE -16 ± 1 kcal/mol, barrier 4 ± 1 kcal/mol  (ring opening)

---

From CC(C)(P)C(C)(C)Br
  Br.C=C(C)C(C)(C)P   ΔE 21 ± 1 kcal/mol, barrier 36 ± 1 kcal/mol  (loss of hydrogen bromide)
  CC(C)(C)C(C)(P)Br   ΔE 1 ± 1 kcal/mol, barrier 56 ± 1 kcal/mol
  CC(C)=C(C)C.PBr   ΔE 10 ± 1 kcal/mol, barrier 57 ± 1 kcal/mol

---

From BrC1C=CCCC1
  Br.C1=CCCC=C1   ΔE 21 ± 1 kcal/mol, barrier 41 ± 1 kcal/mol  (loss of hydrogen bromide)
  BrCC1C=CCC1   ΔE 6 ± 1 kcal/mol, barrier 70 ± 1 kcal/mol
  C=CCC/C=C/Br   ΔE 26 ± 1 kcal/mol, barrier 93 ± 1 kcal/mol
  C=CCC/C=C\Br   ΔE 26 ± 1 kcal/mol, barrier 98 ± 1 kcal/mol